Lowest calculated barriers found (gas phase, no zero-point energy; products apart; closed-shell steps only; machine-learned potential)

Reactions of CN(C)CC(=O)N(C)CO
  C/N=C(/O)CN(C)C.C=O   activation energy 30.7 ± 0.7 kcal/mol   ΔE = 30.1 ± 0.7 kcal/mol  (loss of formaldehyde)
  C=O.CNC(=O)CN(C)C   activation energy 52.1 ± 0.7 kcal/mol   ΔE = 13.2 ± 0.7 kcal/mol  (loss of formaldehyde)
  C/N=C(\O)CN(C)C.C=O   activation energy 52.1 ± 0.7 kcal/mol   ΔE = 32.2 ± 0.7 kcal/mol  (loss of formaldehyde)
  C=NC.CN(C)CC(=O)O   activation energy 66.1 ± 0.7 kcal/mol   ΔE = 14.2 ± 0.7 kcal/mol
  CO/C(CN(C)C)=N/CO   activation energy 73.8 ± 0.7 kcal/mol   ΔE = 14.9 ± 0.7 kcal/mol  ([1,3] shift of a group)

* * *

Reactions of C=CCN(C)C(=O)C[SiH3]
  C=CCO/C(C[SiH3])=N/C   activation energy 55.7 ± 0.6 kcal/mol   ΔE = 17.3 ± 0.6 kcal/mol  ([3,3] sigmatropic shift)
  C=CCO/C(C[SiH3])=N\C   activation energy 56.0 ± 0.6 kcal/mol   ΔE = 19.8 ± 0.6 kcal/mol  ([3,3] sigmatropic shift)
  C=CC.C=NC(=O)C[SiH3]   activation energy 57.2 ± 0.6 kcal/mol   ΔE = 24.5 ± 0.6 kcal/mol  (loss of propene)
  CC1CN(C)/C(=C/[SiH3])O1   activation energy 65.2 ± 0.7 kcal/mol   ΔE = 3.5 ± 0.6 kcal/mol
  CN1CC(C[SiH3])CC1=O   activation energy 65.2 ± 0.7 kcal/mol   ΔE = -21.2 ± 0.6 kcal/mol
  C/N=C(/O)C[SiH3].C=C=C   activation energy 75.8 ± 0.6 kcal/mol   ΔE = 41.5 ± 0.6 kcal/mol
  C[C@@H]1CN(C)C(=O)[C@@H]1[SiH3]   activation energy 83.8 ± 0.7 kcal/mol   ΔE = -22.3 ± 0.6 kcal/mol
  O=C(C[SiH3])N1CCCC1   activation energy 99.7 ± 0.7 kcal/mol   ΔE = -20.1 ± 0.6 kcal/mol
  CN1CCCC([SiH3])C1=O   activation energy 99.7 ± 0.6 kcal/mol   ΔE = -21.2 ± 0.6 kcal/mol

* * *

Reactions of CN(Cc1ccc(F)cc1)C(=O)CCN
  C=N.CC(=O)N(C)Cc1ccc(F)cc1   activation energy 106.7 ± 1.1 kcal/mol   ΔE = 22.9 ± 1.1 kcal/mol

* * *

Reactions of CN(CC1CC1)C(=O)COC(F)(F)F
  C[NH+](CC1CC1)/C([O-])=C/OC(F)(F)F   activation energy 69.9 ± 1.0 kcal/mol   ΔE = 35.4 ± 1.0 kcal/mol  ([1,3] hydrogen shift)
  C/N=C(/O)COC(F)(F)F.C=C1CC1   activation energy 74.0 ± 1.0 kcal/mol   ΔE = 42.8 ± 1.0 kcal/mol
  CC/C=C/N(C)C(=O)COC(F)(F)F   activation energy 77.4 ± 2.2 kcal/mol   ΔE = -10.6 ± 1.0 kcal/mol

* * *

Reactions of COCN(C)C(=O)CCCO
  COCN(C)C1(O)CCCO1   activation energy 39.7 ± 0.8 kcal/mol   ΔE = 9.7 ± 0.8 kcal/mol
  CN1COCC1(O)CCCO   activation energy 85.3 ± 0.8 kcal/mol   ΔE = 12.2 ± 0.8 kcal/mol
  C=CC(=O)N(C)COC.CO   activation energy 89.7 ± 0.8 kcal/mol   ΔE = 29.2 ± 0.8 kcal/mol  (loss of methanol)
  C=NCOC.O=CCCCO   activation energy 94.8 ± 0.8 kcal/mol   ΔE = 40.6 ± 0.8 kcal/mol
  C=O.CCC(=O)N(C)COC   activation energy 97.9 ± 0.8 kcal/mol   ΔE = 21.6 ± 0.8 kcal/mol  (loss of formaldehyde)

* * *

Reactions of CN(CBr)C(=O)CC1CCC1
  C=C.C=CCC(=O)N(C)CBr   activation energy 70.1 ± 2.1 kcal/mol   ΔE = 23.9 ± 0.8 kcal/mol  (retro-[2+2] cycloaddition)
  C/N=C\Br.O=CCC1CCC1   activation energy 90.2 ± 0.8 kcal/mol   ΔE = 35.5 ± 0.8 kcal/mol
  C=NCBr.O[C]CC1CCC1   activation energy 101.5 ± 0.8 kcal/mol   ΔE = 93.5 ± 0.8 kcal/mol

* * *

Reactions of COC(=O)CN(C)C(=O)CCCl
  COC(=O)CN(C)/C(O)=C/CCl   activation energy 61.2 ± 0.8 kcal/mol   ΔE = 21.8 ± 0.8 kcal/mol  ([1,3] hydrogen shift)
  C=CC(=O)N(C)CC(=O)OC.Cl   activation energy 62.6 ± 0.9 kcal/mol   ΔE = 20.2 ± 0.8 kcal/mol  (loss of hydrogen chloride)
  COC(=O)C[NH+](C)/C([O-])=C/CCl   activation energy 72.0 ± 0.8 kcal/mol   ΔE = 36.5 ± 0.8 kcal/mol  ([1,3] hydrogen shift)
  CN(C=C=O)C(=O)CCCl.CO   activation energy 80.0 ± 0.8 kcal/mol   ΔE = 47.3 ± 0.8 kcal/mol  (loss of methanol)
  C=C(O)OC.C=NC(=O)CCCl   activation energy 82.8 ± 0.8 kcal/mol   ΔE = 51.0 ± 0.8 kcal/mol
  C=O.CN(C[C]O)C(=O)CCCl   activation energy 108.5 ± 0.8 kcal/mol   ΔE = 87.1 ± 0.8 kcal/mol  (loss of formaldehyde)
  COCC(=O)N(C)C(=O)CCCl   activation energy 115.3 ± 0.8 kcal/mol   ΔE = 14.8 ± 0.8 kcal/mol

* * *

Reactions of C=C(C)CN(C)C(=O)CC(F)(F)F
  C=C(C)C.C=NC(=O)CC(F)(F)F   activation energy 59.8 ± 0.9 kcal/mol   ΔE = 26.6 ± 0.9 kcal/mol
  C=C(C)CO/C(CC(F)(F)F)=N\C   activation energy 61.0 ± 0.9 kcal/mol   ΔE = 23.5 ± 0.9 kcal/mol  ([3,3] sigmatropic shift)
  C=C1CN(C)C(O)(CC(F)(F)F)C1   activation energy 66.8 ± 0.9 kcal/mol   ΔE = 9.1 ± 0.9 kcal/mol
  C=C(C)C[NH+](C)/C([O-])=C/C(F)(F)F   activation energy 72.6 ± 0.9 kcal/mol   ΔE = 35.0 ± 0.9 kcal/mol  ([1,3] hydrogen shift)
  CN(CC1CC1)C(=O)CC(F)(F)F   activation energy 82.4 ± 2.2 kcal/mol   ΔE = 9.4 ± 0.9 kcal/mol
  C=CC.C=[N+](C)/C([O-])=C\C(F)(F)F   activation energy 85.5 ± 0.9 kcal/mol   ΔE = 60.8 ± 0.9 kcal/mol  (loss of propene)
  CC1=CN(C)C(CC(F)(F)F)OC1   activation energy 90.1 ± 0.9 kcal/mol   ΔE = 12.6 ± 0.9 kcal/mol

* * *

Reactions of CN(C)C(=O)CCC(=O)O
  CN(C)C1(O)CC=C(O)O1   activation energy 45.6 ± 0.7 kcal/mol   ΔE = 38.4 ± 0.7 kcal/mol
  CN(C)C1=CCC(O)(O)O1   activation energy 56.5 ± 0.7 kcal/mol   ΔE = 32.2 ± 0.7 kcal/mol
  CN(C)/C(O)=C/CC(=O)O   activation energy 64.9 ± 0.7 kcal/mol   ΔE = 24.7 ± 0.7 kcal/mol  ([1,3] hydrogen shift)
  CN(C)C(=O)CC=C(O)O   activation energy 75.7 ± 0.7 kcal/mol   ΔE = 27.8 ± 0.7 kcal/mol  ([1,3] hydrogen shift)
  CCC(=O)N(C)C.O=C=O   activation energy 77.0 ± 0.7 kcal/mol   ΔE = -3.3 ± 0.7 kcal/mol  (loss of carbon dioxide)
  CN(C)C(=O)CC=C=O.O   activation energy 80.3 ± 0.7 kcal/mol   ΔE = 40.8 ± 0.7 kcal/mol  (loss of water)
  CN1CC1(O)CCC(=O)O   activation energy 81.7 ± 0.7 kcal/mol   ΔE = 33.5 ± 0.7 kcal/mol
  CCC(=O)OC(=O)N(C)C   activation energy 89.0 ± 0.7 kcal/mol   ΔE = 6.0 ± 0.7 kcal/mol

* * *

Reactions of C#CCCC(=O)N(C)Cc1ccco1
  C#CC/C=C(\O)N(C)Cc1ccco1   activation energy 83.9 ± 1.0 kcal/mol   ΔE = 24.9 ± 1.0 kcal/mol
  C#CCC[C]O.C=NCc1ccco1   activation energy 106.0 ± 1.0 kcal/mol   ΔE = 94.4 ± 1.0 kcal/mol

* * *

Reactions of CN(C)C(=O)Cc1ccc(C(F)(F)F)cc1
  CN(C)C(=O)CC1=C=CC(C(F)(F)F)=CC1   activation energy 104.4 ± 1.2 kcal/mol   ΔE = 74.9 ± 1.1 kcal/mol

* * *

Reactions of CN(CF)C(=O)CCCO
  CN(CF)/C(O)=C/CCO   activation energy 69.5 ± 0.7 kcal/mol   ΔE = 18.9 ± 0.7 kcal/mol  ([1,3] hydrogen shift)
  CNCF.O=C=CCCO   activation energy 74.6 ± 0.7 kcal/mol   ΔE = 38.5 ± 0.7 kcal/mol
  C=O.CCC(=O)N(C)CF   activation energy 93.4 ± 0.7 kcal/mol   ΔE = 18.2 ± 0.7 kcal/mol  (loss of formaldehyde)